Loss of ethane: 12 computed examples (gas phase, electronic energies; products apart; closed-shell steps only; from a machine-learned potential)

(barrier, reaction energy; kcal/mol)
CCC(C)(C)OC(C)C>>C=C(C)OC(C)C.CC  110.3 ± 0.4  21.4 ± 0.4
C=CC(C)(C)C(O)SCCC>>C=C1[S+]([CH2-])C(O)C1(C)C.CC  107.0 ± 2.2  65.2 ± 0.8
C=CC(Cl)(CC)/C(C)=C(/C)N>>C=C/C(Cl)=C(\C)C(C)=N.CC  67.5 ± 0.8  15.1 ± 0.8
CC[C@H](O)[C@H](O)[C@@H](C)O>>CC.C[C@@H](O)[C@@H](O)C=O  87.1 ± 0.4  12.6 ± 0.4
CCC(O)(CC)OCP>>CC.CCC(=O)OCP  81.7 ± 0.6  -3.8 ± 0.6
CC/C(N)=C(/CN)NC>>CC.CNC(=C=N)CN  113.5 ± 0.6  29.9 ± 0.6
C=C(C)C(O)(CC)N(N)CC>>C=C(C)C(=O)N(N)CC.CC  82.1 ± 0.8  -4.8 ± 0.8
CCC1(O)CCCN=C1C>>CC.CC1=C(O)CCC=N1  74.8 ± 0.7  18.9 ± 0.7
CC[SiH2]NNC(C)CC>>CC.CCC(C)NN=[SiH2]  89.1 ± 0.6  47.2 ± 0.6
CCOCC(F)C(=O)CC>>CC.CCC(=O)C(F)C=O  92.2 ± 2.1  7.8 ± 0.7
CCC(N)C(=C=O)N=O>>CC.O=NC1=CNC1=O  84.7 ± 0.6  33.3 ± 0.6
CCC(=N)C(=N)N(C)C>>CC.CN(C)C(=N)C#N  102.5 ± 0.7  8.3 ± 0.6